Calculated reactions, lowest barriers found (gas phase, electronic energies; products apart)

reaction, barrier, reaction energy (kcal/mol)
CSC1=C=C(C)[SiH2]CC1>>C=[S+][C-]1C=C(C)[SiH2]CC1  27.0 ± 0.6  +1.9 ± 0.6
CSC1=C=C(C)[SiH2]CC1>>CC1=C(C)C(=S)CC[SiH2]1  57.1 ± 0.6  -31.4 ± 0.6
CSC1=C=C(C)[SiH2]CC1>>CC1=C=C=CC[SiH2]1.CS  78.2 ± 2.1  +46.9 ± 0.6